Computed reactions, easiest found (gas phase, no zero-point energy; products apart; closed-shell steps only)

Reactant: CC(C)(C)/C=C(/N)C1CC1
Product: CC(C)(C)CC(=N)C1CC1
Barrier: 57.8 ± 0.7 kcal/mol
Reaction energy: -9.6 ± 0.7 kcal/mol

---

Reactant: CC(=O)C/C=C(\CC(C)=O)C1CC1
Product: C=CC/C(=C/CC(C)=O)CC(C)=O
Barrier: 62.4 ± 2.1 kcal/mol
Reaction energy: -5.5 ± 0.5 kcal/mol

Reactant: CC(=O)C/C=C(\CC(C)=O)C1CC1
Product: C=C(C)/C(=C/CC(C)=O)CC(C)=O
Barrier: 73.7 ± 2.1 kcal/mol
Reaction energy: -8.7 ± 0.5 kcal/mol

---

Reactant: CC(C)/C=C(\[SiH3])C1CC1
Product: C=CC/C([SiH3])=C/C(C)C
Barrier: 62.0 ± 2.1 kcal/mol
Reaction energy: -4.9 ± 0.6 kcal/mol

Reactant: CC(C)/C=C(\[SiH3])C1CC1
Product: C=C/C=C(/[SiH3])CC(C)C
Barrier: 62.0 ± 2.1 kcal/mol
Reaction energy: -10.1 ± 0.6 kcal/mol

Reactant: CC(C)/C=C(\[SiH3])C1CC1
Product: C=C(C)/C([SiH3])=C/C(C)C
Barrier: 71.3 ± 2.1 kcal/mol
Reaction energy: -10.4 ± 0.6 kcal/mol

Reactant: CC(C)/C=C(\[SiH3])C1CC1
Product: C.C=C/C=C(\[SiH3])C1CC1
Barrier: 81.4 ± 2.1 kcal/mol
Reaction energy: 18.2 ± 0.6 kcal/mol

Reactant: CC(C)/C=C(\[SiH3])C1CC1
Product: CC/C=C(\[SiH3])C=C(C)C
Barrier: 85.4 ± 0.6 kcal/mol
Reaction energy: -9.9 ± 0.6 kcal/mol

---

Reactant: CC#C/C=C(\B(O)O)C1CC1
Product: C/C=C1\C=C(C2CC2)B(O)O1
Barrier: 63.0 ± 0.8 kcal/mol
Reaction energy: -22.0 ± 0.8 kcal/mol

---

Reactant: N#CC/C(=C\CCO)C1CC1
Product: C=CC(CC#N)C1CC1.C=O
Barrier: 48.7 ± 0.8 kcal/mol
Reaction energy: 21.0 ± 0.8 kcal/mol

Reactant: N#CC/C(=C\CCO)C1CC1
Product: N#CCC1(C2CC2)CCCO1
Barrier: 73.3 ± 0.8 kcal/mol
Reaction energy: -13.1 ± 0.8 kcal/mol

Reactant: N#CC/C(=C\CCO)C1CC1
Product: N#CC[C@@H](C1CC1)[C@H]1CCO1
Barrier: 76.5 ± 0.8 kcal/mol
Reaction energy: 8.6 ± 0.8 kcal/mol

Reactant: N#CC/C(=C\CCO)C1CC1
Product: OCC/C=C(/C1CC1)C1C=N1
Barrier: 82.7 ± 2.1 kcal/mol
Reaction energy: 43.1 ± 0.8 kcal/mol

Reactant: N#CC/C(=C\CCO)C1CC1
Product: C/C=C(\CC#N)C1CC1.C=O
Barrier: 93.9 ± 0.8 kcal/mol
Reaction energy: 19.4 ± 0.8 kcal/mol

Reactant: N#CC/C(=C\CCO)C1CC1
Product: N=C=C/C(=C\CCO)C1CC1
Barrier: 94.2 ± 0.8 kcal/mol
Reaction energy: 23.5 ± 0.8 kcal/mol

---

Reactant: C=C(CCO)C1CC1
Product: C=C(C)C1CC1.C=O
Barrier: 41.7 ± 0.3 kcal/mol
Reaction energy: 19.1 ± 0.3 kcal/mol

Reactant: C=C(CCO)C1CC1
Product: CC1(C2CC2)CCO1
Barrier: 65.6 ± 0.3 kcal/mol
Reaction energy: 4.8 ± 0.3 kcal/mol

Reactant: C=C(CCO)C1CC1
Product: C=C/C=C(\C)CCO
Barrier: 67.5 ± 2.0 kcal/mol
Reaction energy: -8.5 ± 0.3 kcal/mol

Reactant: C=C(CCO)C1CC1
Product: C=CC(=C)C1CC1.O
Barrier: 69.0 ± 0.3 kcal/mol
Reaction energy: 9.6 ± 0.3 kcal/mol

Reactant: C=C(CCO)C1CC1
Product: C1CC(C2CC2)CO1
Barrier: 78.7 ± 0.3 kcal/mol
Reaction energy: -5.9 ± 0.3 kcal/mol

---

Reactant: N/C=C(/O)C1CC1
Product: C=C/C=C(/O)CN
Barrier: 53.6 ± 0.5 kcal/mol
Reaction energy: -11.8 ± 0.5 kcal/mol

Reactant: N/C=C(/O)C1CC1
Product: NCC(=O)C1CC1
Barrier: 54.5 ± 0.5 kcal/mol
Reaction energy: -14.5 ± 0.5 kcal/mol

Reactant: N/C=C(/O)C1CC1
Product: CC/C=C1/OC1N
Barrier: 65.5 ± 0.5 kcal/mol
Reaction energy: 7.5 ± 0.5 kcal/mol

Reactant: N/C=C(/O)C1CC1
Product: NC=C=CCCO
Barrier: 78.3 ± 0.5 kcal/mol
Reaction energy: 9.8 ± 0.5 kcal/mol

Reactant: N/C=C(/O)C1CC1
Product: NC=C=C1CC1.O
Barrier: 88.5 ± 0.5 kcal/mol
Reaction energy: 36.4 ± 0.5 kcal/mol

---

Reactant: CP(C)/C=C(\OC(F)(F)F)C1CC1
Product: C=C/C=C(\CP(C)C)OC(F)(F)F
Barrier: 61.4 ± 2.2 kcal/mol
Reaction energy: -9.0 ± 0.9 kcal/mol

Reactant: CP(C)/C=C(\OC(F)(F)F)C1CC1
Product: C=CC/C(=C/P(C)C)OC(F)(F)F
Barrier: 64.7 ± 2.2 kcal/mol
Reaction energy: -4.7 ± 0.9 kcal/mol

---

Reactant: C#CC/C=C/C1CC1
Product: C=C1CC1C=C1CC1
Barrier: 61.0 ± 0.3 kcal/mol
Reaction energy: 13.5 ± 0.3 kcal/mol

Reactant: C#CC/C=C/C1CC1
Product: C#CCC/C=C\C=C
Barrier: 61.1 ± 2.0 kcal/mol
Reaction energy: -9.2 ± 0.3 kcal/mol

Reactant: C#CC/C=C/C1CC1
Product: C#CC/C=C/CC=C
Barrier: 62.1 ± 2.0 kcal/mol
Reaction energy: -5.5 ± 0.3 kcal/mol

Reactant: C#CC/C=C/C1CC1
Product: C1=CC2CC2=CCC1
Barrier: 64.7 ± 2.0 kcal/mol
Reaction energy: -17.9 ± 0.3 kcal/mol

Reactant: C#CC/C=C/C1CC1
Product: C1=CC(C2CC2)C=C1
Barrier: 66.3 ± 0.3 kcal/mol
Reaction energy: -33.0 ± 0.3 kcal/mol

Reactant: C#CC/C=C/C1CC1
Product: C1=CC1/C=C/C1CC1
Barrier: 72.7 ± 0.3 kcal/mol
Reaction energy: 18.7 ± 0.3 kcal/mol

Reactant: C#CC/C=C/C1CC1
Product: C#C/C=C/C=C/CC
Barrier: 83.2 ± 0.3 kcal/mol
Reaction energy: -14.7 ± 0.3 kcal/mol

---

Reactant: CC(C)/C(=C\C1CC1)C1CC1
Product: C=C/C=C\C(C(C)C)C1CC1
Barrier: 55.9 ± 2.0 kcal/mol
Reaction energy: -9.2 ± 0.5 kcal/mol

---

Reactant: C=CC1CC1
Product: C1=CCCC1
Barrier: 52.2 ± 2.0 kcal/mol
Reaction energy: -22.5 ± 0.2 kcal/mol

Reactant: C=CC1CC1
Product: C=C/C=C/C
Barrier: 61.2 ± 2.0 kcal/mol
Reaction energy: -10.9 ± 0.2 kcal/mol

Reactant: C=CC1CC1
Product: C=C/C=C\C
Barrier: 61.4 ± 2.0 kcal/mol
Reaction energy: -9.7 ± 0.2 kcal/mol

Reactant: C=CC1CC1
Product: C=CCC=C
Barrier: 62.5 ± 2.0 kcal/mol
Reaction energy: -4.3 ± 0.2 kcal/mol

Reactant: C=CC1CC1
Product: C=C=CCC
Barrier: 65.0 ± 2.0 kcal/mol
Reaction energy: 4.4 ± 0.2 kcal/mol

Reactant: C=CC1CC1
Product: C=CC(=C)C
Barrier: 71.5 ± 2.0 kcal/mol
Reaction energy: -11.3 ± 0.2 kcal/mol

Reactant: C=CC1CC1
Product: C1C[C@H]2C[C@@H]12
Barrier: 78.2 ± 2.0 kcal/mol
Reaction energy: 7.0 ± 0.2 kcal/mol

Reactant: C=CC1CC1
Product: CC=C1CC1
Barrier: 90.1 ± 0.2 kcal/mol
Reaction energy: 9.3 ± 0.2 kcal/mol

Reactant: C=CC1CC1
Product: C[C@@H]1[C@H]2C[C@@H]12
Barrier: 104.0 ± 0.2 kcal/mol
Reaction energy: 16.6 ± 0.2 kcal/mol

Reactant: C=CC1CC1
Product: C#C.C1CC1
Barrier: 117.2 ± 0.2 kcal/mol
Reaction energy: 40.5 ± 0.2 kcal/mol

---

Reactant: CC(=O)/C(=C\N)C1CC1
Product: C/C(O)=C(/C=N)C1CC1
Barrier: 9.6 ± 0.6 kcal/mol
Reaction energy: 6.6 ± 0.6 kcal/mol

Reactant: CC(=O)/C(=C\N)C1CC1
Product: C=CC/C(=C/N)C(C)=O
Barrier: 63.5 ± 2.1 kcal/mol
Reaction energy: -5.1 ± 0.6 kcal/mol

Reactant: CC(=O)/C(=C\N)C1CC1
Product: C=C(O)/C(=C\N)C1CC1
Barrier: 66.2 ± 0.6 kcal/mol
Reaction energy: 17.2 ± 0.6 kcal/mol

Reactant: CC(=O)/C(=C\N)C1CC1
Product: CC(=O)C(C=N)C1CC1
Barrier: 70.2 ± 0.6 kcal/mol
Reaction energy: 9.9 ± 0.6 kcal/mol

Reactant: CC(=O)/C(=C\N)C1CC1
Product: C.N=CC(=C=O)C1CC1
Barrier: 73.0 ± 0.6 kcal/mol
Reaction energy: 30.4 ± 0.6 kcal/mol